Computed reactions and their energies (electronic energies, gas phase; reactants and products apart; closed-shell steps only)

reaction, reaction energy (kcal/mol)
C=C=C(CC)ON=C>>C#N.C=CC(=O)CC,-55.0 ± 0.6
C=C=C(CC)ON=C>>C=C.C=NOC#CC,35.5 ± 0.6
C=C=C(CC)ON=C>>C=C=C=CC.CN=O,33.8 ± 0.6
C=C=C(CC)ON=C>>C=C1CNO/C1=C/C,-23.7 ± 0.6
C#CCS.FB(F)F>>FB(F)/C=C(\F)CS,-1.6 ± 0.6
C#CCS.FB(F)F>>C#CCSB(F)F.F,18.2 ± 0.6
C#CCS.FB(F)F>>F/C=C(/CS)B(F)F,2.7 ± 0.6
C#CCS.FB(F)F>>C#CC(S)B(F)F.F,32.5 ± 0.6
C=C(C)CS.FB(F)F>>CC(F)(CS)CB(F)F,13.2 ± 0.6
C=C(C)CS.FB(F)F>>C=C(C)CSB(F)F.F,17.8 ± 0.6
C=C(C)CS.FB(F)F>>CC(CF)(CS)B(F)F,22.7 ± 0.6
C=C(C)CS.FB(F)F>>C=C(C)C(S)B(F)F.F,32.4 ± 0.6
CC(CN(C)N)N=S>>CC1CN(C)NSN1,-25.0 ± 2.1
CC(CN(C)N)N=S>>C/C(CN(C)N)=N/S,-18.6 ± 2.1
CC(CN(C)N)N=S>>C=NCC(C)N=S.N,-7.3 ± 2.1
C=[N+](C)[O-].FC(F)CS>>CN(O)CC(F)(F)CS,-22.8 ± 0.6
C=[N+](C)[O-].FC(F)CS>>C=NC.O=[SH]CC(F)F,-7.2 ± 0.6
C=C(N)SC=N.Cn1cc(Br)sc1=N>>C=C(N)SC(N)/N=c1\sc(Br)cn1C,-17.9 ± 1.0
C=C(N)SC=N.Cn1cc(Br)sc1=N>>CN1C=C(Br)SC1(C=N)NCC(N)=S,-10.8 ± 1.0
C=CCS.CN>>CNCCCS,-17.9 ± 0.4
C=CCS.CN>>CNC(C)CS,-21.3 ± 0.4
C=COC.SCC1CCC1>>COC(C)C1(CS)CCC1,-22.1 ± 0.7